Computed reactions, easiest found (electronic energies, gas phase; relative to separate molecules; closed-shell steps only; machine-learned potential)

**CC#C/N=C/P**
→ CC#CNC=P: barrier 181 ± 2 kJ/mol, energy change -14 ± 2 kJ/mol
→ CC#CN1CP1: barrier 190 ± 9 kJ/mol, energy change 18 ± 2 kJ/mol
→ C=C=C=NCP: barrier 321 ± 2 kJ/mol, energy change 31 ± 2 kJ/mol


**CC1(C)C=C[SiH](O)C1**
→ C=CC(C)(C)C[SiH]=O: barrier 264 ± 2 kJ/mol, energy change 153 ± 2 kJ/mol
→ CC(C)(C)/C=C\[SiH]=O: barrier 268 ± 2 kJ/mol, energy change 151 ± 2 kJ/mol
→ CC1(C)C[C@@H]2O[Si@@H]2C1: barrier 324 ± 2 kJ/mol, energy change 159 ± 2 kJ/mol
→ C[C@@]12C[C@@H]1C[Si@H](O)C2: barrier 338 ± 3 kJ/mol, energy change 35 ± 2 kJ/mol


**C[C@@H]1CO[C@@H](C)C1**
→ C=CCC(C)CO: barrier 277 ± 1 kJ/mol, energy change 57 ± 1 kJ/mol
→ C/C=C/C(C)CO: barrier 346 ± 1 kJ/mol, energy change 39 ± 1 kJ/mol
→ C=C(C)CC(C)O: barrier 359 ± 1 kJ/mol, energy change 29 ± 1 kJ/mol
→ CC(=O)CC(C)C: barrier 379 ± 8 kJ/mol, energy change -31 ± 1 kJ/mol
→ C[C@H]1CC[C@H](C)O1: barrier 534 ± 2 kJ/mol, energy change -11 ± 1 kJ/mol


**NC1=CCC(=O)CO1**
→ NC(=O)C1CC(=O)C1: barrier 214 ± 9 kJ/mol, energy change -52 ± 2 kJ/mol
→ N=C1CCC(=O)CO1: barrier 247 ± 2 kJ/mol, energy change -29 ± 2 kJ/mol
→ N=C=CCC(=O)CO: barrier 262 ± 2 kJ/mol, energy change 84 ± 2 kJ/mol


**O=C1NCN1O.O=CC(=S)CCl**
→ O=CC(S)(CCl)OC1=NCN1O: barrier 96 ± 4 kJ/mol, energy change 29 ± 4 kJ/mol


**CC=C=C(O)F.N/C=C(\Cl)ON**
→ C/C=C(\C(=O)F)[C@@H](N)[C@H](Cl)ON: barrier 64 ± 4 kJ/mol, energy change -283 ± 4 kJ/mol
→ C/C=C(/C(=O)F)C(Cl)(CN)ON: barrier 116 ± 4 kJ/mol, energy change -264 ± 4 kJ/mol
→ CC#C[C@@](O)(F)[C@@](Cl)(CN)ON: barrier 130 ± 9 kJ/mol, energy change -128 ± 4 kJ/mol
→ CC#C[C@@](O)(F)[C@H](N)[C@@H](Cl)ON: barrier 133 ± 4 kJ/mol, energy change -136 ± 4 kJ/mol